Loss of hydrogen bromide: 15 computed examples (gas phase, no zero-point energy; products apart; closed-shell steps only)

(reaction energy, barrier; kJ/mol)
- FCCC([SiH3])Br → Br.FC/C=C\[SiH3]: 92 ± 2, 241 ± 2
- FCC(Br)Cc1ccc(F)cc1 → Br.F/C=C/Cc1ccc(F)cc1: 91 ± 4, 256 ± 4
- CC(C)C(Br)CCCl → Br.CC(C)/C=C/CCl: 91 ± 3, 214 ± 2
- Cc1ccc(CCBr)cc1 → Br.C=Cc1ccc(C)cc1: 82 ± 3, 247 ± 3
- CC(Br)CC(F)F → Br.C/C=C\C(F)F: 97 ± 2, 235 ± 2
- CC(Br)CO → Br.C/C=C\O: 83 ± 2, 235 ± 2
- FCCC(Br)Br → Br.FC/C=C\Br: 87 ± 2, 249 ± 2
- NC(Br)CC(F)(F)F → Br.N=CCC(F)(F)F: 76 ± 2, 111 ± 2
- COC(Br)CB(O)O → Br.CO/C=C\B(O)O: 72 ± 2, 151 ± 2
- C=CCC(Br)C1CCC1 → Br.C=C/C=C/C1CCC1: 76 ± 3, 212 ± 3
- FC(Br)COC(F)(F)F → Br.F/C=C/OC(F)(F)F: 102 ± 3, 268 ± 3
- NC(=O)C(Br)CCCl → Br.NC(=O)/C=C/CCl: 83 ± 2, 237 ± 2
- CC(=O)CC(Br)Br → Br.CC(=O)/C=C/Br: 74 ± 2, 230 ± 2
- COC(=O)C(C)Br → Br.C=CC(=O)OC: 81 ± 2, 245 ± 2
- OCC(Br)c1ccncc1 → Br.O=CCc1ccncc1: 45 ± 3, 224 ± 3